Calculated reactions, lowest barriers found (gas phase, no zero-point energy; relative to separate molecules; products apart, ions in contact; closed-shell steps only)

# CC(N)(N)S.O=C1CC(=S)S1
→ CC(N)(S)NC(=O)CC(=S)S: activation energy 11.6 ± 0.8 kcal/mol, ΔE = -23.2 ± 0.8 kcal/mol
→ CC(N)(N)SC1(O)CC(=S)S1: activation energy 41.1 ± 0.8 kcal/mol, ΔE = -7.6 ± 0.8 kcal/mol  (addition)


# C#CC(=N)SC.C1CP2OC12
→ CSC(N)=C=C[C@H]1C[C@H]2OP12: activation energy 60.4 ± 0.8 kcal/mol, ΔE = -19.8 ± 0.8 kcal/mol  (addition)
→ CSC(N)=C=C[C@H]1CP2O[C@@H]12: activation energy 60.5 ± 0.8 kcal/mol, ΔE = -20.5 ± 0.8 kcal/mol  (addition)
→ CSC(N)=C=C[C@H]1CP2O[C@H]12: activation energy 61.8 ± 0.9 kcal/mol, ΔE = -19.1 ± 0.8 kcal/mol  (addition)


# C[C@H]1C[C@H]1C[C@](C)(Cl)CO
→ C/C(=C/O)C[C@@H]1C[C@@H]1C.Cl: activation energy 50.8 ± 0.7 kcal/mol, ΔE = 19.6 ± 0.7 kcal/mol  (loss of hydrogen chloride)
→ C=C(C)CCC(C)(Cl)CO: activation energy 70.9 ± 2.1 kcal/mol, ΔE = -7.1 ± 0.7 kcal/mol
→ CC/C=C/CC(C)(Cl)CO: activation energy 72.9 ± 0.7 kcal/mol, ΔE = -6.7 ± 0.7 kcal/mol
→ C=C(CC)CC(C)(Cl)CO: activation energy 76.8 ± 2.1 kcal/mol, ΔE = -5.2 ± 0.7 kcal/mol
→ C/C=C(/C)CC(C)(Cl)CO: activation energy 76.8 ± 0.7 kcal/mol, ΔE = -8.2 ± 0.7 kcal/mol
→ C=O.C[C@H]1C[C@H]1C[C@H](C)Cl: activation energy 96.5 ± 0.7 kcal/mol, ΔE = 22.5 ± 0.7 kcal/mol  (loss of formaldehyde)


# NOC(=O)CN1BN1
→ N/B=N/CC(=O)ON: activation energy 31.7 ± 2.1 kcal/mol, ΔE = -56.5 ± 0.6 kcal/mol
→ BN/N=C\C(=O)ON: activation energy 41.9 ± 0.6 kcal/mol, ΔE = -19.0 ± 0.6 kcal/mol
→ NB/N=C\C(=O)ON: activation energy 44.3 ± 2.2 kcal/mol, ΔE = -62.8 ± 0.6 kcal/mol
→ B1N=N1.C=C(O)ON: activation energy 52.3 ± 0.6 kcal/mol, ΔE = 38.8 ± 0.6 kcal/mol


# C[C@H](S)[C@@H](O)C#CC[C@H](N)F
→ C[C@H](S)[C@@H](O)C#CCC=N.F: activation energy 51.2 ± 0.8 kcal/mol, ΔE = 19.5 ± 0.8 kcal/mol  (loss of hydrogen fluoride)
→ C[C@H](S)[C@@H](O)C#C/C=C/N.F: activation energy 52.0 ± 0.8 kcal/mol, ΔE = 15.7 ± 0.8 kcal/mol  (loss of hydrogen fluoride)
→ CC=S.NC(F)CC=C=CO: activation energy 52.4 ± 0.8 kcal/mol, ΔE = 26.2 ± 0.8 kcal/mol
→ C=C=C[C@H](O)[C@H](C)S.N=CF: activation energy 59.3 ± 0.8 kcal/mol, ΔE = 23.1 ± 0.8 kcal/mol
→ C[C@@H]1S/C(=C/C[C@H](N)F)[C@@H]1O: activation energy 67.1 ± 0.8 kcal/mol, ΔE = -16.0 ± 0.8 kcal/mol
→ C=C[C@@H](O)C#CC[C@H](N)F.S: activation energy 78.9 ± 0.8 kcal/mol, ΔE = 27.0 ± 0.8 kcal/mol  (loss of hydrogen sulfide)
→ C#CCC(N)F.CC(S)C=O: activation energy 87.6 ± 0.8 kcal/mol, ΔE = 18.3 ± 0.8 kcal/mol


# C=C(C)/C(C)=C1/NC1CC
→ CCC1CC(C)=C(C)C1=N: activation energy 36.2 ± 0.7 kcal/mol, ΔE = -46.9 ± 0.7 kcal/mol  ([1,5] shift of a group)


# O=C=CC#CCl.O[C@]12CS[C@H]1C2
→ O=C(C=C=CCl)O[C@]12CS[C@H]1C2: activation energy 27.4 ± 1.0 kcal/mol, ΔE = -41.2 ± 0.9 kcal/mol  (addition)
→ O=C1CC=[S+]C1.[O-]/C=C/C#CCl: activation energy 56.1 ± 2.2 kcal/mol, ΔE = 3.8 ± 2.2 kcal/mol


# CCOC(C)(P)CO
→ CC(=P)CO.CCO: activation energy 49.4 ± 0.6 kcal/mol, ΔE = 14.8 ± 0.6 kcal/mol  (loss of ethanol)
→ C=C(C)OCC.OP: activation energy 65.5 ± 0.6 kcal/mol, ΔE = 2.8 ± 0.6 kcal/mol
→ C=C.CC(O)(P)CO: activation energy 69.4 ± 0.6 kcal/mol, ΔE = 16.2 ± 0.6 kcal/mol  (loss of ethylene)
→ CCOCC(C)(O)P: activation energy 80.6 ± 0.6 kcal/mol, ΔE = -2.7 ± 0.6 kcal/mol
→ C.CCOC(=P)CO: activation energy 86.8 ± 2.1 kcal/mol, ΔE = 13.0 ± 0.6 kcal/mol  (loss of methane)
→ CCO[C@H](C)[C@H](O)P: activation energy 97.6 ± 0.6 kcal/mol, ΔE = 0.2 ± 0.6 kcal/mol